Isomers by computed energy, kcal/mol (gas phase, no zero-point energy; best shapes found; from a machine-learned potential, ±0.5 kcal/mol)

isomer,energy
CC1(C)SN=NC1=S,0.0
C[C@@]12C[C@]1(S)N=NS2,11.2
C[C@@]12C[C@]1([S-])[NH+]=NS2,34.5

---

isomer,energy
C/C=C(\C#N)C=P,0.0
C[C@@H]1[C@H]2P[C@@]12C#N,16.2
C=CC1PC1=C=N,35.2